Calculated reaction energies (electronic energies, gas phase; reactants and products apart; machine-learned potential, ±0.6 kcal/mol)

Start: Cl.Cl[SiH2]c1ccccc1

| product | reaction energy (kcal/mol) |
|---|---|
| Cl[SiH](Cl)c1ccccc1.[H][H] | -21 |
| Cl[SiH2]C1(Cl)C=CC=CC1 | 17 |
| Cl[SiH2]C1(Cl)C=CCC=C1 | 16 |
| Cl[SiH2][C@@H]1C=CC=C[C@H]1Cl | 14 |
| Cl[SiH2]C1=CC=CCC1Cl | 14 |
| Cl[SiH2]C1=CC(Cl)CC=C1 | 15 |